C=NCCC with 5 partners: lowest calculated barriers found (gas phase, electronic energies; relative to separate molecules; closed-shell steps only; machine-learned potential, ±0.5 kcal/mol)

| partner | products | barrier (kcal/mol) | reaction energy (kcal/mol) |
|---|---|---|---|
| diazomethane | CCCN1CCN=N1 | 16.1 | -29.3 |
| hydrogen sulfide | CCCNCS | 23.4 | -16.7 |
| imidazole | CCCN1C[C@@H]2N=C[C@H]1N2 | 33.6 | 4.8 |
| hydrogen cyanide | CC/C=N/CC=N | 34.5 | -12.6 |
| phosphaethene | C=NCC(C)CP | 61.4 | -24.7 |